Computed reactions and their energies (gas phase, electronic energies; relative to separate molecules; products in contact; ±0.03 eV)

CN(C)[CH:2]=[CH2:1].CP(C)(=[CH2:3])[CH3:4] → CN(C)[CH:2]([CH3:1])[CH2:3]P(C)(C)=[CH2:4] (addition): broken C4-H5; formed C1-H5, C2-C3; energy change -0.82 eV

* * *

CN(C)C=[CH2:1].O=[N+]([O-])[OH:2] → C[N+](C)=C[CH3:1].[O-][N+]([O-])=[O:2] (hydrogen transfer between molecules): broken O2-H3; formed C1-H3; energy change -0.41 eV

CN(C)[CH:2]=[CH2:1].O[N+](=[O:3])[O-:4] → CN(C)[CH:2]1[CH2:1][O:3]N(O)[O:4]1 ([3+2] cycloaddition): formed C1-O3, C2-O4; energy change -0.40 eV

* * *

CN(C)/[CH:2]=[CH:1]/CC#N.O[N+](=[O:3])[O-:4] → CN(C)[C@@H:2]1[C@@H:1](CC#N)[O:3]N(O)[O:4]1 ([3+2] cycloaddition): formed C1-O3, C2-O4; energy change -0.40 eV

* * *

CN(C)/[CH:2]=[CH:1]/C(F)(F)F.O[N+](=[O:3])[O-:4] → CN(C)[C@H:2]1[C@H:1](C(F)(F)F)[O:3]N(O)[O:4]1 ([3+2] cycloaddition): formed C1-O3, C2-O4; energy change -0.15 eV